Computed activation energies (gas phase, electronic energies; relative to separate molecules)

Reactant: CCC[C@@]1(O)C[C@@H]1S
Product: CCCC(C)(O)C=S
Barrier: 54.5 ± 0.6 kcal/mol

Reactant: CCC[C@@]1(O)C[C@@H]1S
Product: CC/C=C(\O)CCS
Barrier: 66.4 ± 0.6 kcal/mol

---

Reactant: C#CP(S)C(N)CC
Product: C=C=PS.CCC=N
Barrier: 40.9 ± 0.6 kcal/mol

Reactant: C#CP(S)C(N)CC
Product: C/C=C/N.C=C=PS
Barrier: 46.7 ± 0.6 kcal/mol

Reactant: C#CP(S)C(N)CC
Product: C=C1SP1C(N)CC
Barrier: 57.0 ± 0.6 kcal/mol

Reactant: C#CP(S)C(N)CC
Product: C#C.CCC(N)P=S
Barrier: 59.2 ± 0.6 kcal/mol

Reactant: C#CP(S)C(N)CC
Product: C#CP(N)C(S)CC
Barrier: 61.3 ± 0.6 kcal/mol

---

Reactant: C=C(C=C=NC)CC(C)C
Product: C/N=C1\C=C(CC(C)C)C1
Barrier: 38.7 ± 0.7 kcal/mol

Reactant: C=C(C=C=NC)CC(C)C
Product: CC/C(=C\C#N)CC(C)C
Barrier: 51.1 ± 2.1 kcal/mol

Reactant: C=C(C=C=NC)CC(C)C
Product: C=N/C=C\C(=C)CC(C)C
Barrier: 78.3 ± 0.7 kcal/mol

Reactant: C=C(C=C=NC)CC(C)C
Product: [CH2-][N+]#C[C@@H]1C[C@H]1CC(C)C
Barrier: 92.9 ± 0.7 kcal/mol

---

Reactant: COC1=CCPO1
Product: COC1=[O+][P-]CC1
Barrier: 46.4 ± 0.5 kcal/mol

Reactant: COC1=CCPO1
Product: COC(=O)C1CP1
Barrier: 47.1 ± 2.1 kcal/mol

Reactant: COC1=CCPO1
Product: COC(=O)/C=C\P
Barrier: 52.1 ± 0.5 kcal/mol

---

Reactant: C=N[C@@H]1C2=C[C@@H]21.C[C@]12N[C@H]1CO2
Product: C=N[C@H]1C=C[C@H]1N1[C@H]2CO[C@]21C
Barrier: 26.9 ± 0.9 kcal/mol

---

Reactant: CC(S)Br.O=C=C1NC1Br
Product: C[C@@H](Br)SC(=O)[C@H]1N[C@@H]1Br
Barrier: 26.2 ± 0.7 kcal/mol

Reactant: CC(S)Br.O=C=C1NC1Br
Product: C[C@@H](Br)S[C@]1(C=O)N[C@@H]1Br
Barrier: 33.6 ± 2.2 kcal/mol

Reactant: CC(S)Br.O=C=C1NC1Br
Product: C[C@@](S)(Br)[C@@]1(C=O)N[C@H]1Br
Barrier: 48.9 ± 2.1 kcal/mol